Computed reactions, easiest found (electronic energies, gas phase; products apart; from a machine-learned potential)

CC(=O)C/C=C\C=C\C=O
  CC(=O)/C=C\C=C/CC=O   barrier 39.0 ± 0.4 kcal/mol, reaction energy 3.9 ± 0.4 kcal/mol  ([1,5] hydrogen shift)
  CC1=CC=CC(CC=O)O1   barrier 55.7 ± 0.5 kcal/mol, reaction energy -0.1 ± 0.4 kcal/mol
  CC(=O)/C=C\[C@H]1C[C@@H]1C=O   barrier 57.9 ± 0.4 kcal/mol, reaction energy 8.0 ± 0.4 kcal/mol
  C=C/C=C/C(C=O)C(C)=O   barrier 65.3 ± 2.0 kcal/mol, reaction energy 5.2 ± 0.4 kcal/mol  ([1,5] shift of a group)
  C[C@]12C[C@H](C=C[C@@H]1C=O)O2   barrier 67.5 ± 0.5 kcal/mol, reaction energy 12.5 ± 0.5 kcal/mol
  C=CC=C=CC=O.CC=O   barrier 72.8 ± 0.4 kcal/mol, reaction energy 41.3 ± 0.4 kcal/mol  (loss of acetaldehyde)
  C[C@H]1C[C@H](C=C=CC=O)O1   barrier 80.4 ± 0.5 kcal/mol, reaction energy 36.7 ± 0.4 kcal/mol

O=C/C=C\C=C\c1cccs1
  C1=COC(c2cccs2)C=C1   barrier 22.2 ± 0.8 kcal/mol, reaction energy 3.4 ± 0.8 kcal/mol  (ring closure (ring of 6))
  O=C=C/C=C\Cc1cccs1   barrier 34.7 ± 0.8 kcal/mol, reaction energy 6.7 ± 0.8 kcal/mol  ([1,5] hydrogen shift)
  O=C1CC=CC1c1cccs1   barrier 56.7 ± 0.8 kcal/mol, reaction energy -12.7 ± 0.8 kcal/mol
  C=C/C=C/c1cccs1.[C-]#[O+]   barrier 74.9 ± 2.1 kcal/mol, reaction energy 2.8 ± 0.8 kcal/mol  (loss of carbon monoxide)
  O=C[C@H]1[C@@H]2[C@H]3[C@@H]2[C@]32SC=C[C@@H]12   barrier 98.1 ± 2.1 kcal/mol, reaction energy 43.2 ± 0.8 kcal/mol

N/C=C\C=C\C=O
  N=C/C=C\CC=O   barrier 30.6 ± 0.5 kcal/mol, reaction energy 7.7 ± 0.5 kcal/mol  ([1,5] hydrogen shift)
  N=C[C@H]1C[C@@H]1C=O   barrier 67.0 ± 2.1 kcal/mol, reaction energy 10.0 ± 0.5 kcal/mol

O=C/C=C/C=C\[N+](=O)[O-]
  O=CC1C=CC=[N+]([O-])O1   barrier 34.5 ± 0.6 kcal/mol, reaction energy 7.0 ± 0.6 kcal/mol  (ring closure (ring of 6))
  O=[N+]1C=CC(/C=C/[O-])O1   barrier 47.5 ± 2.1 kcal/mol, reaction energy 47.1 ± 2.1 kcal/mol  (ring closure (ring of 5))

C#C/C=C\C=C/C=O
  O=CC1C=C=CC=C1   barrier 37.1 ± 0.4 kcal/mol, reaction energy 14.9 ± 0.3 kcal/mol  (ring closure (ring of 6))
  C#C/C=C\CC=C=O   barrier 78.5 ± 0.3 kcal/mol, reaction energy 5.1 ± 0.3 kcal/mol

O=C/C=C\C=C/Cc1ccccc1
  C1=COC(Cc2ccccc2)C=C1   barrier 22.1 ± 0.5 kcal/mol, reaction energy -4.5 ± 0.5 kcal/mol  (ring closure (ring of 6))

O=C/C=C\C=C/OC(F)(F)F
  O=C=C/C=C\COC(F)(F)F   barrier 39.8 ± 0.8 kcal/mol, reaction energy 1.8 ± 0.8 kcal/mol  ([1,5] hydrogen shift)
  FC(F)(F)O[C@H]1C=C[C@H]2O[C@H]21   barrier 57.2 ± 2.2 kcal/mol, reaction energy 11.8 ± 0.8 kcal/mol

O=C/C=C\C=C\B(O)O
  OB(O)C1C=CC=CO1   barrier 21.7 ± 0.6 kcal/mol, reaction energy -1.9 ± 0.6 kcal/mol  (ring closure (ring of 6))
  O=C=C/C=C\CB(O)O   barrier 34.2 ± 0.7 kcal/mol, reaction energy 1.2 ± 0.6 kcal/mol  ([1,5] hydrogen shift)
  O/C=C\C=C=CB(O)O   barrier 40.3 ± 0.7 kcal/mol, reaction energy 14.9 ± 0.6 kcal/mol  ([1,5] hydrogen shift)
  O=C[C@H]1C=C[C@H]1B(O)O   barrier 40.8 ± 0.6 kcal/mol, reaction energy 15.9 ± 0.6 kcal/mol  (ring closure (ring of 4))
  O=C1CC=CC1B(O)O   barrier 54.9 ± 0.6 kcal/mol, reaction energy -23.4 ± 0.6 kcal/mol
  OC=C=C/C=C/B(O)O   barrier 73.0 ± 0.6 kcal/mol, reaction energy 23.6 ± 0.6 kcal/mol  ([1,3] hydrogen shift)

O=C/C=C\C=C\[SiH3]
  [SiH3]C1C=CC=CO1   barrier 23.9 ± 0.5 kcal/mol, reaction energy 3.3 ± 0.5 kcal/mol  (ring closure (ring of 6))
  O=C=C/C=C\C[SiH3]   barrier 33.5 ± 0.5 kcal/mol, reaction energy 0.5 ± 0.5 kcal/mol  ([1,5] hydrogen shift)
  O=C[C@H]1C=C[C@H]1[SiH3]   barrier 40.7 ± 0.5 kcal/mol, reaction energy 14.4 ± 0.5 kcal/mol  (ring closure (ring of 4))
  [SiH3][C@H]1C=C[C@@H]2O[C@H]12   barrier 52.8 ± 0.5 kcal/mol, reaction energy 10.1 ± 0.5 kcal/mol
  O=C1CC=CC1[SiH3]   barrier 53.2 ± 0.5 kcal/mol, reaction energy -19.5 ± 0.5 kcal/mol

CO[C]CN(C)C
  CN(C)CC1CO1   barrier 38.3 ± 0.5 kcal/mol, reaction energy -39.4 ± 0.5 kcal/mol

CO[C]CC(=O)OC
  COC(=O)CC1CO1   barrier 34.0 ± 0.3 kcal/mol, reaction energy -45.8 ± 0.3 kcal/mol
  CO[C]/C=C(\O)OC   barrier 61.5 ± 0.3 kcal/mol, reaction energy 21.4 ± 0.3 kcal/mol  ([1,3] hydrogen shift)
  COC1(O)C[C]OC1   barrier 76.7 ± 0.4 kcal/mol, reaction energy -0.3 ± 0.3 kcal/mol

CO[C]CCC#N
  CO[C@H]1C[C@H]1C#N   barrier 24.7 ± 0.5 kcal/mol, reaction energy -38.5 ± 0.5 kcal/mol
  N#CCCC1CO1   barrier 31.5 ± 0.5 kcal/mol, reaction energy -45.0 ± 0.5 kcal/mol